Loss of isocyanic acid, calculated reaction energy (electronic energies, gas phase; products apart; closed-shell steps only; machine-learned potential, ±3 kJ/mol)

reaction energy in kJ/mol
COCCC(=O)SCC(N)=O | N=C=O.[CH2-]/[S+]=C(\O)CCOC | 303
CSC(=O)CC(N)=O | C=C(O)SC.N=C=O | 159
NC(=O)CC(=O)SCCF | C=C(O)SCCF.N=C=O | 154
NCCC(=O)SCC(N)=O | CSC(=O)CCN.N=C=O | 71
CC(=O)SCC(N)=O | CSC(C)=O.N=C=O | 72
CC(C)(C)CSC(=O)CC(N)=O | C=C(O)SCC(C)(C)C.N=C=O | 162